Isomers by computed energy, kJ/mol (gas phase, no zero-point energy; best shapes found; ±1.8 kJ/mol)

isomer,energy
O/N=C/CCF,0
ON/C=C/CF,53
O=NCCCF,66